Partners for O=CC1CC1: lowest computed barriers found (gas phase, electronic energies; relative to separate molecules; closed-shell steps only; machine-learned potential)

barrier and reaction energy in kcal/mol
ammonia → NC(O)C1CC1   31.9 ± 0.4   -7.6 ± 0.4
N,N-dimethylvinylamine → CC(OC=C1CC1)N(C)C   38.4 ± 0.7   6.1 ± 0.7
cyclopentadiene → C1=C[C@H]2C[C@@H]1O[C@H]2C1CC1   22.2 ± 0.4   -6.9 ± 0.4
pyridine → C1=C[C@@H]2N=C[C@H]1[C@@H](C1CC1)O2   36.9 ± 0.8   16.7 ± 0.8
trimethylamine → C[N+](C)(C)CC/C=C\[O-]   55.2 ± 0.6   12.8 ± 0.6
pyrrole → C1=C[C@H]2N[C@@H]1O[C@@H]2C1CC1   31.0 ± 0.7   14.4 ± 0.7
furan → C1=C[C@@H]2O[C@H]1O[C@@H]2C1CC1   28.6 ± 0.4   5.9 ± 0.4
1,3-butadiene → C/C=C\CC(=O)C1CC1   37.9 ± 0.4   -27.7 ± 0.4
hydrazoic acid → [N-]=[N+]=NC(O)C1CC1   22.0 ± 0.6   -10.8 ± 0.6
1-methoxybutadiene → COC/C=C\CC(=O)C1CC1   40.3 ± 0.4   -20.6 ± 0.4
hydrogen cyanide → N=COC=C1CC1   49.0 ± 0.5   11.8 ± 0.5
phosphoric acid → O=P(O)(O)OCC/C=C/O   41.6 ± 0.7   -10.7 ± 0.7
hydrogen sulfide → OC(S)C1CC1   33.5 ± 0.4   -8.9 ± 0.4
methylamine → CNC(O)C1CC1   27.9 ± 0.5   -11.3 ± 0.5